Calculated start, saddle point and product (gas phase, no zero-point energy; from a machine-learned potential, ±0.5 kcal/mol)

CC1=NCC2=C1C2 → CC1=C2CC2C=N1 ([1,5] hydrogen shift)

Reactant (Å):
C -0.002 -2.166 -0.455
C -0.023 -0.679 -0.414
N 0.431 0.060 -1.373
C 0.321 1.462 -0.945
C -0.448 1.418 0.342
C -0.616 0.139 0.667
C -0.268 1.069 1.796
H 0.527 -2.554 0.416
H -1.017 -2.560 -0.418
H 0.489 -2.511 -1.360
H -0.125 2.070 -1.731
H 1.327 1.848 -0.767
H 0.726 1.044 2.237
H -1.053 1.352 2.483

Transition state (Å), 34.0 kcal/mol above it:
C -0.005 -2.166 -0.480
C 0.063 -0.680 -0.377
N 0.537 0.062 -1.390
C 0.522 1.367 -0.961
C -0.109 1.443 0.337
C -0.451 0.147 0.648
C -0.209 1.044 1.806
H -0.006 -2.618 0.510
H -0.919 -2.473 -0.990
H 0.840 -2.541 -1.051
H -0.681 1.857 -0.831
H 1.050 2.150 -1.481
H 0.699 0.961 2.399
H -1.058 1.440 2.343

Product (Å), at -17.9 kcal/mol:
C 0.168 -2.139 -0.304
C -0.014 -0.669 -0.440
N 0.723 0.057 -1.343
C 0.537 1.332 -1.030
C -0.406 1.537 0.038
C -0.822 0.145 0.354
C -0.272 0.828 1.493
H 0.122 -2.430 0.746
H -0.627 -2.675 -0.822
H 1.120 -2.444 -0.728
H -1.029 2.415 0.095
H 0.968 2.112 -1.640
H 0.702 0.543 1.877
H -0.898 1.380 2.180

Changing bonds at start, saddle and product (Å; atoms numbered as listed): C4–H11 1.09, 1.31, 2.21; C5–H11 2.20, 1.37, 1.08